Calculated reactions (gas phase, electronic energies; closed-shell steps only)

c1cc([CH2:1][O:2][CH3:3])[cH:4]cn1 → C1=CC(=[CH2:1])[CH2:4]C=N1.[O:2]=[CH2:3] (loss of formaldehyde): broken C1–O2, C3–H5; formed C4–H5; Ea = 274 ± 3 kJ/mol

c1cc([CH2:1][O:2][CH3:3])ccn1 → [CH4:3].c1cc([CH:1]=[O:2])ccn1 (loss of methane): broken C1–H4, O2–C3; formed C3–H4; Ea = 369 ± 9 kJ/mol

COCc1cc[n:2][cH:1]c1 → COCc1cc[nH+:2][c-:1]c1 ([1,2] hydrogen shift): broken C1–H3; formed N2–H3; Ea = 369 ± 3 kJ/mol

c1n[cH:3]cc(CO[CH3:1])[cH:2]1 → C1=N[CH2:3]C=C2CO[CH2:1][CH:2]12 (rearrangement): broken C1–H4; formed C1–C2, C3–H4; Ea = 382 ± 3 kJ/mol

COCc1[cH:1]cnc[cH:2]1 → COCC1=[C:1]=CN=C[CH2:2]1 (rearrangement): broken C1–H3; formed C2–H3; Ea = 476 ± 3 kJ/mol